Easiest reactions found, calculated (gas phase, electronic energies; relative to separate molecules; closed-shell steps only; machine-learned potential)

C=C/C=C\OC.CC(=O)OCBr
1. C=C[C@H](Br)[C@H](COC(C)=O)OC; activation energy 47.4 ± 0.9 kcal/mol; reaction energy -20.3 ± 0.8 kcal/mol
2. COC/C=C\CCC(=O)OCBr; activation energy 57.5 ± 2.2 kcal/mol; reaction energy -14.7 ± 0.8 kcal/mol  (addition)
3. CO/C=C\CCC(Br)OC(C)=O; activation energy 83.4 ± 0.9 kcal/mol; reaction energy -24.4 ± 0.8 kcal/mol  (addition)

* * *

C=C/C=C/OC.COC(=O)COC(C)=O
1. C=C(OCC(=O)OC)OC(/C=C/C)OC; activation energy 57.8 ± 0.6 kcal/mol; reaction energy +16.0 ± 0.6 kcal/mol  (addition)

* * *

C=C/C=C/OC.CC(=O)OCC(F)F
1. COC=C=CCC(C)(O)OCC(F)F; activation energy 59.3 ± 1.0 kcal/mol; reaction energy +17.8 ± 1.0 kcal/mol  (addition)